Computed reactions and their energies (gas phase, no zero-point energy; reactants and products apart; from a machine-learned potential, ±0.8 kcal/mol)

C=C(O)[N:3]=[C:4]=N.N/[C:1](Cl)=[CH:2]\P>>C=C(O)[N:3]1[C@:1](N)(Cl)[C@@H:2](P)[C:4]1=N
formed C1–N3, C2–C4
reaction energy -18.5 kcal/mol

N/[C:1](Cl)=[CH:2]\P.N=[C:4]=NC(O)=[CH2:3]>>N=[C:4]1N=C(O)[CH2:3][C@H:2](P)[C@@:1]1(N)Cl
formed C1–C4, C2–C3
reaction energy -49.5 kcal/mol

---

C[C:3](N(N)P)=[O:4].N#C[C:1]1=NC1=[NH:2]>>C[C@@:3]1(N(N)P)[NH:2]C2=N[C@@:1]2(C#N)[O:4]1
formed C1–O4, N2–C3
reaction energy 11.7 kcal/mol

---

CC([O:3][NH:2][CH3:1])=[C:4]=NBNN>>CC(=[O:3])/[CH:4]=N/BNN.[CH2:1]=[NH:2]
broken C1–H5, N2–O3; formed C4–H5
reaction energy -36.8 kcal/mol

CC(=C=[N:3][BH:4]NN)[O:2][NH:1]C>>CC(C#[N:3])=[O:2].C[NH:1][BH:4]NN
broken N1–O2, N3–B4; formed N1–B4
reaction energy -56.9 kcal/mol